Calculated reactions and barriers (electronic energies, gas phase; relative to separate molecules; products apart, ions in contact; closed-shell steps only; machine-learned potential)

CC(S)(CO)[CH2:1][NH:2][OH:3] → CC(S)(CO)[CH:1]=[NH:2].[OH2:3] (loss of water): broken C1–H4, N2–O3; formed O3–H4; activation energy 2.65 ± 0.02 eV, ΔE -1.03 ± 0.02 eV

C[C:1](CNO)([SH:2])[CH2:3]O → C/[C:1](CNO)=[CH:3]\O.[SH2:2] (loss of hydrogen sulfide): broken C1–S2, C3–H4; formed S2–H4; activation energy 2.89 ± 0.03 eV, ΔE 0.90 ± 0.02 eV

OC[C:2](CNO)([CH3:1])[SH:3] → OC[C:2](CNO)=[CH2:1].[SH2:3] (loss of hydrogen sulfide): broken C1–H4, C2–S3; formed S3–H4; activation energy 3.09 ± 0.02 eV, ΔE 1.03 ± 0.02 eV

C[C:1](CO)([SH:2])[CH2:3]NO → C[C:1](CO)=[S:2].ON[CH3:3] (fragmentation): broken C1–C3, S2–H4; formed C3–H4; activation energy 3.67 ± 0.02 eV, ΔE 0.91 ± 0.02 eV


CC[C@H](C)[Si@@H](O)/C(C)=[C:1](/[CH3:2])[OH:3] → CC[C@H](C)[Si@@H](O)C(C)=[C:1]=[O:3].[CH4:2] (loss of methane): broken C1–C2, O3–H4; formed C2–H4; activation energy 3.86 ± 0.03 eV, ΔE 0.40 ± 0.03 eV


CO/[C:2](C)=C\C(C)=N/[CH3:1] → CO[CH:2](C)/C=C(/C)N=[CH2:1] ([1,5] hydrogen shift): broken C1–H3; formed C2–H3; activation energy 1.64 ± 0.03 eV, ΔE 0.19 ± 0.03 eV

C/C(=C/C(C)=[N:1]\C)[O:2][CH3:3] → CC(/C=C(/C)[N:1](C)[CH3:3])=[O:2] ([1,5] shift of a group): broken O2–C3; formed N1–C3; activation energy 2.74 ± 0.03 eV, ΔE -0.65 ± 0.03 eV

CO/C(C)=C\C(=[N:1]/C)[CH3:2] → CO/C(C)=C\C([NH:1]C)=[CH2:2] ([1,3] hydrogen shift): broken C2–H3; formed N1–H3; activation energy 2.76 ± 0.03 eV, ΔE 0.05 ± 0.03 eV

C/N=C(C)\C=[C:1](\C)[O:2][CH3:3] → C/N=C(C)\C=[CH:1]\C.[O:2]=[CH2:3] (loss of formaldehyde): broken C1–O2, C3–H4; formed C1–H4; activation energy 3.53 ± 0.09 eV, ΔE 0.50 ± 0.03 eV


CC[B:1]1CC[CH:2]([Cl:3])[CH2:4]1 → CC[B:1](CC[CH:2]=[CH2:4])[Cl:3] (rearrangement): broken B1–C4, C2–Cl3; formed B1–Cl3; activation energy 1.07 ± 0.02 eV, ΔE -0.37 ± 0.02 eV

CCB1CC[CH:1]([Cl:2])[CH2:3]1 → CCB1CC[CH:1]=[CH:3]1.[ClH:2] (loss of hydrogen chloride): broken C1–Cl2, C3–H4; formed Cl2–H4; activation energy 2.06 ± 0.02 eV, ΔE 0.66 ± 0.02 eV

CC[B:1]1CC[CH:2](Cl)[CH2:3]1 → CC[BH:1]CC[C:2](Cl)=[CH2:3] (rearrangement): broken B1–C3, C2–H4; formed B1–H4; activation energy 2.17 ± 0.02 eV, ΔE 1.17 ± 0.02 eV


C[C:1]1(S)C(C(F)=S)=N[CH2:2]1 → C/[C:1](S)=C(\N=[CH2:2])C(F)=S (ring opening): broken C1–C2; activation energy 1.47 ± 0.03 eV, ΔE -0.20 ± 0.03 eV

C[C:1]1(S)C(C(F)=S)=N[CH2:2]1 → C/[C:1](S)=C(/N=[CH2:2])C(F)=S (ring opening): broken C1–C2; activation energy 1.61 ± 0.03 eV, ΔE -0.24 ± 0.03 eV

C[C:1]1([SH:2])CN=[C:3]1C(F)=[S:4] → C[C:1](CN=[C:3]=C(F)[SH:4])=[S:2] (rearrangement): broken C1–C3, S2–H5; formed S4–H5; activation energy 1.79 ± 0.03 eV, ΔE 0.78 ± 0.03 eV

CC1([SH:1])C[N:2]=[C:3]1C(F)=S → C[C@]12C[NH:2][C@@:3]1(C(F)=S)[S:1]2 (rearrangement): broken S1–H4; formed S1–C3, N2–H4; activation energy 2.43 ± 0.03 eV, ΔE 0.05 ± 0.03 eV

C[C:1]1([SH:2])C(C(F)=S)=N[CH2:3]1 → C[C:1](/C(=N\[CH3:3])C(F)=S)=[S:2] (rearrangement): broken C1–C3, S2–H4; formed C3–H4; activation energy 2.92 ± 0.03 eV, ΔE -0.13 ± 0.03 eV

CC1(S)C(C(F)=[S:2])=N[CH2:1]1 → CC1(S)/C(=C(\F)[SH:2])N=[CH:1]1 ([1,5] hydrogen shift): broken C1–H3; formed S2–H3; activation energy 2.98 ± 0.03 eV, ΔE 0.48 ± 0.03 eV


BrC1([NH2:1])C=CC1.C1[C@H:3]([OH:2])[C@@H:4]1[O:5][Br:6] → BrC1([NH3+:1])C=CC1.C([CH:3]=[O:2])[CH:4]=[O:5].[Br-:6] (loss of bromide): broken O2–H7, C3–C4, O5–Br6; formed N1–H7; activation energy 0.07 ± 0.04 eV, ΔE -2.65 ± 0.04 eV


O=C=[C:4]=C1CO[N:3]1[CH2:2][CH3:1] → O=C=[CH:4]C1=[N:3]OC1.[CH2:1]=[CH2:2] (loss of ethylene): broken C1–H5, C2–N3; formed C4–H5; activation energy 2.14 ± 0.03 eV, ΔE 0.41 ± 0.03 eV

C[CH2:1][N:2]1OC[C:3]1=C=[C:4]=O → C/[CH:1]=[N:2]\OC[C:3]#C[CH:4]=O (rearrangement): broken C1–H5, N2–C3; formed C4–H5; activation energy 2.41 ± 0.03 eV, ΔE -0.09 ± 0.03 eV

CCN1O[CH2:1][C:2]1=[C:3]=C=O → CCN1O[C@@H:1]2[C@H:2]1[C:3]2=C=O (rearrangement): broken C1–H4; formed C1–C3, C2–H4; activation energy 2.59 ± 0.03 eV, ΔE 0.82 ± 0.03 eV

CCN1O[CH2:1]C1=C=C=[O:2] → CCN1O[CH:1]=C1C#C[OH:2] ([1,5] hydrogen shift): broken C1–H3; formed O2–H3; activation energy 3.51 ± 0.03 eV, ΔE 1.09 ± 0.03 eV


N#CCP(CF)[CH:1]1[CH2:2][CH2:3][S:4]1 → N#CCP(CF)[CH:1]=[S:4].[CH2:2]=[CH2:3] (retro-[2+2] cycloaddition): broken C1–C2, C3–S4; activation energy 2.53 ± 0.09 eV, ΔE 1.26 ± 0.03 eV

FC[P:3]([CH2:2]C#[N:1])[CH:4]1CCS1 → C(=[NH:1])=[CH2:2].FC/[P:3]=[C:4]1\CCS1 (fragmentation): broken C2–P3, C4–H5; formed N1–H5; activation energy 2.64 ± 0.03 eV, ΔE 2.16 ± 0.03 eV

N#CC[P:1](C1CCS1)[CH2:2][F:3] → N#CC[P:1](C1CCS1)(=[CH2:2])[F:3] ([1,2] shift of a group): broken C2–F3; formed P1–F3; activation energy 2.71 ± 0.03 eV, ΔE -0.41 ± 0.03 eV

N#C[CH2:1][P:2](CF)[CH:3]1CC[S:4]1 → N#C[CH2:1][CH:3]1CC[S:4][P:2]1CF (rearrangement): broken C1–P2, C3–S4; formed C1–C3, P2–S4; activation energy 2.75 ± 0.03 eV, ΔE -1.11 ± 0.03 eV

F[CH2:4][P:3](C1CCS1)[CH2:2]C#[N:1] → C(=[NH:1])=[CH2:2].F/[CH:4]=[P:3]\C1CCS1 (fragmentation): broken C2–P3, C4–H5; formed N1–H5; activation energy 2.77 ± 0.03 eV, ΔE 2.37 ± 0.03 eV


C=C1[N:1](C)[O:2][CH2:3][C:4]1(CO)NN → C=C([N-:1]C)/[C:4](CO)=[NH+]\N.[O:2]=[CH2:3] (retro-[3+2] cycloaddition): broken N1–O2, C3–C4; activation energy 2.18 ± 0.09 eV, ΔE 0.82 ± 0.03 eV

C=C1C(CO)(NN)C[O:3][N:1]1[CH3:2] → C=C(C(CO)(C[OH:3])NN)[N:1]=[CH2:2] (rearrangement): broken N1–O3, C2–H4; formed O3–H4; activation energy 2.51 ± 0.03 eV, ΔE -1.05 ± 0.03 eV

C=C1N(C)OC[C:1]1(NN)[CH2:2][OH:3] → C=C1N(C)OC[CH:1]1NN.[CH2:2]=[O:3] (loss of formaldehyde): broken C1–C2, O3–H4; formed C1–H4; activation energy 4.20 ± 0.03 eV, ΔE 0.98 ± 0.03 eV


C/C(N)=C1\CCC[CH:1]([NH2:2])[CH2:3]1 → C/C(N)=C1\CCC[CH:1]=[CH:3]1.[NH3:2] (loss of ammonia): broken C1–N2, C3–H4; formed N2–H4; activation energy 3.06 ± 0.03 eV, ΔE 0.47 ± 0.03 eV

C/C([NH2:1])=[C:2]1\CCCC(N)C1 → CC(=[NH:1])[C@H:2]1CCC[C@@H](N)C1 (rearrangement): broken N1–H3; formed C2–H3; activation energy 3.31 ± 0.03 eV, ΔE -0.15 ± 0.03 eV

N/C(=C1\CC(N)C[CH2:3][CH2:2]1)[CH3:1] → NC(C(CC(N)C[CH3:3])=[CH2:2])=[CH2:1] (rearrangement): broken C1–H4, C2–C3; formed C3–H4; activation energy 4.02 ± 0.09 eV, ΔE 0.81 ± 0.03 eV

NC1CCC/C(=[C:2](\[CH3:1])[NH2:3])C1 → NC1CCCC(=[C:2]=[NH:3])C1.[CH4:1] (loss of methane): broken C1–C2, N3–H4; formed C1–H4; activation energy 4.55 ± 0.03 eV, ΔE 1.13 ± 0.03 eV


CC(C)[CH2:1][O:2][N:3](C)C=[O:4] → C/[N:3]=C\[OH:4].CC(C)[CH:1]=[O:2] (fragmentation): broken C1–H5, O2–N3; formed O4–H5; activation energy 2.35 ± 0.03 eV, ΔE -0.63 ± 0.03 eV

CC(C)C[O:1][N:2](C)[CH:3]=O → CC(C)C[OH:1].C[N:2]=[C:3]=O (fragmentation): broken O1–N2, C3–H4; formed O1–H4; activation energy 3.45 ± 0.09 eV, ΔE -1.19 ± 0.03 eV

CC(C)CO[N:1]([CH3:2])[CH:3]=O → CC(C)CO[N:1]=[CH2:2].O=[CH2:3] (loss of formaldehyde): broken N1–C3, C2–H4; formed C3–H4; activation energy 3.58 ± 0.03 eV, ΔE 1.33 ± 0.03 eV


OCCCC(/N=C\[OH:2])=[O:1] → OCCC/C(=N/C=[O:2])[OH:1] ([1,5] hydrogen shift): broken O2–H3; formed O1–H3; activation energy 0.12 ± 0.03 eV, ΔE -0.01 ± 0.03 eV

C(=[N:4]/[C:2](CCC[OH:3])=[O:1])/[OH:5] → C([NH:4][C:2]1([OH:1])CCC[O:3]1)=[O:5] (rearrangement): broken O3–H6, O5–H7; formed O1–H7, C2–O3, N4–H6; activation energy 1.78 ± 0.03 eV, ΔE -0.33 ± 0.03 eV

O/C=N\C(=[O:1])[CH2:2]CCO → O/C=N\C([OH:1])=[CH:2]\CCO ([1,3] hydrogen shift): broken C2–H3; formed O1–H3; activation energy 3.18 ± 0.03 eV, ΔE 0.66 ± 0.03 eV